Computed reactions, easiest found (gas phase, no zero-point energy; reactants and products apart; closed-shell steps only; machine-learned potential)

product, barrier, reaction energy (kJ/mol)

Reactions of CC(C)CC(C)(C#N)CN
C=N.CC(=C=N)CC(C)C	235 ± 3	203 ± 3
CC(C)CC1(C)CNC1=N	379 ± 3	60 ± 3
C[C@H]1CC(=N)[C@](C)(CN)C1	399 ± 3	-6 ± 3
C=N.CC(C)CC(C)C#N	420 ± 3	91 ± 3

Reactions of BC#CCC.CC1=NOC1O
CCC#CBN1O[C@H](O)[C@H]1C	9 ± 3	-226 ± 3
BC(=C=CC)[C@]1(C)NO[C@H]1O	135 ± 3	-46 ± 3

Reactions of C=C(CC)CNOC=O
C=C(C=N)CC.O=CO	172 ± 3	-120 ± 3
CCC1(C)CN1OC=O	270 ± 3	23 ± 3

Reactions of CO[C@H](C)[C@]1(C)CS1
COC(C)/C(C)=C/S	229 ± 9	16 ± 2
COC(C)/C(C)=C\S	230 ± 9	14 ± 2
C=C(CS)C(C)OC	247 ± 2	27 ± 2
CO/C(C)=C(/C)CS	254 ± 2	16 ± 2
C=CC1(C)CS1.CO	295 ± 2	87 ± 2
COC(C)CC(C)=S	311 ± 9	1 ± 2
CC1OCSC1(C)C	334 ± 9	-68 ± 2

Reactions of O=NC(=O)C1=CC1
C=CC(=C=O)N=O	116 ± 9	-157 ± 9
N=O.O=C=C1C=C1	196 ± 9	181 ± 9
O=NC(O)=C1C=C1	260 ± 9	-13 ± 9

Reactions of CC#CC1=C(C)OC1
C=C(C#CC)C(C)=O	120 ± 1	-98 ± 1
CC#C[C@]12CO[C@H]1C2	320 ± 8	75 ± 1
C=O.CC#CC#CC	323 ± 2	88 ± 1
C=C=C(C#CC)CO	348 ± 2	31 ± 1

Reactions of O=CC1=C(Cl)COC(F)(S)C1
F.O=CC1=C(Cl)COC(=S)C1	166 ± 3	45 ± 3
O=C/C(CC(F)=S)=C(\Cl)CO	188 ± 3	54 ± 3
O/C=C1\C[C@]2(F)OC[C@@]1(Cl)S2	221 ± 9	24 ± 3
O[C@H]1S[C@@]2(F)CC1=C(Cl)CO2	222 ± 9	97 ± 3
O=C/C(CC(=O)S)=C(\Cl)CF	324 ± 3	7 ± 3
O=CC(/C=C(/F)S)=C(\Cl)CO	327 ± 3	93 ± 3
C/C(C=O)=C(/Cl)COC(F)=S	357 ± 3	43 ± 3

Reactions of CC/C(C)=C(/C)N(C)OC
C=O.CCC(C)/C(C)=N/C	110 ± 3	-105 ± 3
C=O.CCC(C)/C(C)=N\C	156 ± 3	-97 ± 3

Reactions of C=C1[C@@H]2C=C[C@H]12.CC1(C)C=C1S
CC1(C)C(=S)[C@H]1[C@]1(C)[C@H]2C=C[C@H]21	100 ± 4	-214 ± 4

Reactions of C#CC[C@H]1C=C[C@@H]1C
C#CC/C=C/C=C/C	143 ± 1	-49 ± 1
C[C@@H]1[C@H]2C=C=C[C@@H]1C2	301 ± 2	85 ± 2
C#C/C=C/C(C)C=C	320 ± 8	-33 ± 1

Reactions of NC1=CCCOC1(O)Cl
Cl.NC1=CCCOC1=O	72 ± 3	-16 ± 3
Cl.NC1=C(O)OCC=C1	143 ± 3	83 ± 3
[NH2+]=C1CCCOC1([O-])Cl	194 ± 3	74 ± 3
N/C(=C/CCO)C(=O)Cl	195 ± 3	27 ± 3
NC1=C(Cl)OCC=C1.O	314 ± 3	96 ± 3
C=C/C=C(/N)C(O)(O)Cl	319 ± 3	51 ± 3

Reactions of CC(=O)C(=O)SCC(C)C
C=C([O-])/C(O)=[S+]/CC(C)C	237 ± 3	216 ± 3
C=C(C)C.CC(=O)C(O)=S	246 ± 3	103 ± 3
C=C(O)C(=O)SCC(C)C	302 ± 3	23 ± 3
CC1(C)CSC(=O)C1(C)O	347 ± 3	-48 ± 3